Computed reactions, easiest found (gas phase, electronic energies; reactants and products apart; closed-shell steps only; ±0.5 kcal/mol)

# OC1CO1.OO

| product | reaction energy (kcal/mol) | barrier (kcal/mol) |
|---|---|---|
| O.OOC1CO1 | -5 | 67 |

# OCC1CO1.S

| product | reaction energy (kcal/mol) | barrier (kcal/mol) |
|---|---|---|
| OCC(S)CO | -33 | 44 |

# C#CCC1CO1.S

| product | reaction energy (kcal/mol) | barrier (kcal/mol) |
|---|---|---|
| C=C(S)CC1CO1 | -34 | 49 |